Calculated barriers for different R in [R]C1CO1 with hydrogen fluoride (gas phase, no zero-point energy; relative to separate molecules; lowest routes found; ±0.4 kcal/mol)

R = bromo: BrC1CO1.F → OCC(F)Br

| R | barrier relative to R = H (kcal/mol) | reaction energy (kcal/mol) |
|---|---|---|
| carbamoyl | -1.2 | -24.1 |
| bromo | +0.4 | -26.5 |
| 4-methoxyphenyl | -14.7 | -24.8 |
| cyclobutyl | -6.6 | -25.2 |
| H | 0.0 | -26.2 |
| trifluoromethoxy | -5.6 | -27.8 |
| vinyl | -9.8 | -24.6 |
| fluoromethyl | -0.2 | -25.4 |
| carboxymethyl | -3.0 | -26.7 |
| methyl | -3.5 | -26.4 |
| fluoro | -0.3 | -28.5 |
(R = H: 44.3 kcal/mol)